Calculated reactions (electronic energies, gas phase; relative to separate molecules; closed-shell steps only; machine-learned potential)

**C=C=NC(C)O/C(N)=N/C**
- C=C(/N=C/C)N(C)C(N)=O: Ea = 63 ± 3 kJ/mol  ([3,3] sigmatropic shift)
- C=C=NC=C.CNC(N)=O: Ea = 198 ± 3 kJ/mol

**O=NOC(Cl)SN1CO1**
- O=NOC(Cl)/[S+]=N/C[O-]: Ea = 86 ± 9 kJ/mol  (ring opening)
- N=O.O=C(Cl)SN1CO1: Ea = 132 ± 3 kJ/mol

**N=CPN.NC1CCCC1**
- C=N.NPNC1CCCC1: Ea = 302 ± 3 kJ/mol

**CNSCC(F)Cl**
- CNSC(F)CCl: Ea = 236 ± 2 kJ/mol
- CNS/C=C\F.Cl: Ea = 263 ± 2 kJ/mol  (loss of hydrogen chloride)
- CNS/C=C/Cl.F: Ea = 272 ± 2 kJ/mol  (loss of hydrogen fluoride)
- C=CF.CNSCl: Ea = 273 ± 2 kJ/mol

**CCC#CC1(N)C=CO1**
- CCC#C/C(N)=C\C=O: Ea = 30 ± 3 kJ/mol  (ring opening)
- C#C.CCC#CC(N)=O: Ea = 215 ± 3 kJ/mol  (retro-[2+2] cycloaddition)
- CC=C=C1[C@@H]2CO[C@]12N: Ea = 290 ± 3 kJ/mol

**C#CC(C)(S)OCC**
- C#CC(C)=S.CCO: Ea = 159 ± 2 kJ/mol  (loss of ethanol)
- C=C=C(C)S.CC=O: Ea = 197 ± 2 kJ/mol  (loss of acetaldehyde)
- CCOC(C)=C=CS: Ea = 232 ± 2 kJ/mol  ([1,3] shift of a group)
- C=C1SC1(C)OCC: Ea = 276 ± 2 kJ/mol
- C#CC(=C)S.CCO: Ea = 290 ± 2 kJ/mol  (loss of ethanol)
- C#C.CCOC(C)=S: Ea = 293 ± 2 kJ/mol  (loss of acetylene)

**C[C@@H](O)[C@H](CO)NS**
- C=CC(CO)NS.O: Ea = 305 ± 2 kJ/mol  (loss of water)
- C=C(NS)C(C)O.O: Ea = 307 ± 2 kJ/mol  (loss of water)
- C/C=C(/CO)NS.O: Ea = 313 ± 2 kJ/mol  (loss of water)
- CC=O.OCCNS: Ea = 395 ± 2 kJ/mol  (loss of acetaldehyde)

**CC/C(=N\OC)NNC**
- CC/C(=N\NC)NOC: Ea = 206 ± 3 kJ/mol  ([1,3] hydrogen shift)

**NCS/C=C\F**
- C=N.FCC=S: Ea = 180 ± 2 kJ/mol
- C=N.F/C=C\S: Ea = 186 ± 2 kJ/mol
- NCC(F)C=S: Ea = 188 ± 2 kJ/mol  ([1,3] shift of a group)
- CN.FC=C=S: Ea = 253 ± 2 kJ/mol  (loss of methylamine)

**C=C(F)/C=C(\O)C(=C)C**
- C=C(C)C(=O)/C=C(\C)F: Ea = 98 ± 3 kJ/mol  ([1,5] hydrogen shift)
- C=C(F)C1CC(C)=C1O: Ea = 187 ± 3 kJ/mol  (ring closure (ring of 4))

**C=C(Br)C[C@@H]1C[C@@]1(C)NC**
- C=C(Br)CC(C)/C(C)=N/C: Ea = 238 ± 3 kJ/mol
- C=C(Br)C[C@@H]1[CH-][C@@]1(C)[NH2+]C: Ea = 293 ± 3 kJ/mol  ([1,3] hydrogen shift)
- C.C=C(Br)CC1C/C1=N/C: Ea = 399 ± 9 kJ/mol  (loss of methane)

**NC1=CC[C@@H](O)C[C@H]1N**
- N[C@]12CC[C@@H](O)C[C@H]1N2: Ea = 266 ± 3 kJ/mol
- C=C[C@@H](N)[C@H](N)CC=O: Ea = 282 ± 3 kJ/mol
- NC1=CC=CCC1N.O: Ea = 290 ± 3 kJ/mol  (loss of water)
- N=C1CC[C@@H](O)C[C@H]1N: Ea = 293 ± 3 kJ/mol  ([1,3] hydrogen shift)
- CC(N)/C(N)=C\CC=O: Ea = 377 ± 3 kJ/mol
- C/C=C(/N)C(N)CC=O: Ea = 379 ± 3 kJ/mol
- CC(O)C/C=C(/N)C=N: Ea = 450 ± 3 kJ/mol